Isomers, calculated energies in kcal/mol (electronic energies, gas phase; best shapes found; from a machine-learned potential)

CC(=O)CCC(=O)F  0.0
O=C1CCC(O)(F)C1  4.2 ± 0.6
C/C(O)=C/CC(=O)F  10.8 ± 0.6
C=C(O)CCC(=O)F  12.3 ± 0.6
C=C1CCC(O)(F)O1  13.0 ± 0.6
CC1(O)CC=C(F)O1  23.4 ± 0.6

OC1C=C(F)CN1  0.0
NC/C(F)=C\C=O  2.7 ± 0.5
N/C=C(F)/C=C\O  3.6 ± 0.5
O=CCC1(F)CN1  14.6 ± 0.5
O/C=C\C1(F)CN1  15.8 ± 0.5
NCC1(F)C=CO1  23.1 ± 0.5
NCC(F)=C=CO  28.0 ± 0.5

CO[C@@]1(C)[C@@H](C)CP1O  0.0
COC1(C)P(O)C1(C)C  5.3 ± 0.6
C=C(C)C(C)(OC)PO  8.6 ± 0.6

C=CC(=S)C(O)(Cl)C=O  0.0
C[C@@H]1O[C@](Cl)(C=O)C1=S  11.8 ± 0.6
O/C(Cl)=C\OCC=C=S  25.1 ± 0.6
O[C@@]1(Cl)C2=CCO[C@H]1S2  54.3 ± 0.6

OCN[C@@H]1COC[C@@H](S)C1=S  0.0
C=C(S)C(=S)C(CO)NCO  6.5 ± 0.8
OCN1[C@@H]2COC[C@@H](S)[C@@]21S  14.1 ± 0.8
COCC(NCO)C(=S)C=S  19.9 ± 0.8
OCNC1=C([S-])C(S)C[OH+]C1  35.3 ± 0.8
OCN[C@@H]1C=[O+]C[C@@H](S)[C@@H]1[S-]  43.7 ± 0.8

O=C1OC[C@@H](O)[C@@H]1Cl  0.0
OC1CO/C(=C\Cl)O1  24.9 ± 0.6
O[C@@]12OC[C@@H](O1)[C@@H]2Cl  31.8 ± 0.6
O=CCO/C(O)=C\Cl  32.5 ± 0.6

CC(C=S)(CO)NN  0.0
CC(CO)(CS)N=N  0.1 ± 0.6
CC1(NN)COSC1  5.8 ± 0.6

CC1=NC(N)NO1  0.0
C/N=C/ONC=N  22.7 ± 0.5
CC1ON=CN1N  27.8 ± 0.5
C[C@@H]1ON[C@H]2NN21  46.4 ± 0.5
CC1NN[C]NO1  49.2 ± 0.5
C=CN1NC1NO  61.8 ± 0.5

NCC(=O)F  0.0
N/C=C(/O)F  24.0 ± 0.4
OC1(F)CN1  32.3 ± 0.3

CCOC1=NSCCN1  0.0
CCOC1=NSC(C)N1  0.6 ± 0.6
CCOC(=N)NCC=S  9.3 ± 0.6
C=CS/N=C(\N)OCC  11.4 ± 0.6
C=CN/C(=N\S)OCC  21.7 ± 0.6
C=N/C(=N\SC)OCC  23.8 ± 0.6
CCO/C([NH-])=N/[S+]1CC1  43.1 ± 0.6
CC[OH+]C1=NSCC[N-]1  52.1 ± 0.6